Easiest reactions found, calculated (gas phase, electronic energies; products apart; closed-shell steps only; machine-learned potential)

**COC(=O)CCCC(=O)O**
  COC1(O)CCC=C(O)O1   ΔE = 136 ± 2 kJ/mol; barrier 219 ± 2 kJ/mol
  COC1=CCCC(O)(O)O1   ΔE = 133 ± 2 kJ/mol; barrier 228 ± 2 kJ/mol
  CO/C(O)=C/CCC(=O)O   ΔE = 126 ± 2 kJ/mol; barrier 332 ± 2 kJ/mol  ([1,3] hydrogen shift)
  CCCC(=O)OC.O=C=O   ΔE = -16 ± 2 kJ/mol; barrier 334 ± 2 kJ/mol  (loss of carbon dioxide)
  COC(=O)CCC=C=O.O   ΔE = 161 ± 2 kJ/mol; barrier 348 ± 2 kJ/mol  (loss of water)
  C=O.O=C(O)CCC[C]O   ΔE = 376 ± 2 kJ/mol; barrier 452 ± 2 kJ/mol  (loss of formaldehyde)

---

**CCCOC**
  C=CC.CO   ΔE = 69 ± 1 kJ/mol; barrier 304 ± 1 kJ/mol  (loss of methanol)
  C=O.CCC   ΔE = 37 ± 1 kJ/mol; barrier 369 ± 8 kJ/mol  (loss of formaldehyde)
  C=[O+][CH2-].CC   ΔE = 306 ± 1 kJ/mol; barrier 408 ± 1 kJ/mol  (loss of ethane)
  COC(C)C   ΔE = -11 ± 1 kJ/mol; barrier 427 ± 1 kJ/mol
  C1CC1.CO   ΔE = 101 ± 1 kJ/mol; barrier 435 ± 1 kJ/mol  (loss of methanol)
  C=C.COC   ΔE = 119 ± 1 kJ/mol; barrier 459 ± 1 kJ/mol  (loss of ethylene)
  CCCCO   ΔE = -38 ± 1 kJ/mol; barrier 465 ± 8 kJ/mol